Isomers by computed energy, kcal/mol (gas phase, electronic energies; best shapes found; machine-learned potential, ±0.6 kcal/mol)

| isomer | energy |
|---|---|
| C=C1N=C(C)C1(C)PC | 0.0 |
| C#C[C@]1(C)[C@H](C)NP1C | 5.9 |
| C#CC(C)(PC)C(C)=N | 9.3 |